Lowest calculated barriers found (electronic energies, gas phase; products apart; closed-shell steps only; machine-learned potential, ±0.02 eV)

# NC(Cl)COC(O)=C=O
  N[C@H](Cl)[C@@H]1O[C@]1(O)C=O   Ea = 1.73 eV; ΔE = -0.81 eV

---

# CCCC(S)C(=N)N
  CCC/C(S)=C(/[NH-])[NH3+]   Ea = 3.17 eV; ΔE = 2.08 eV  ([1,3] hydrogen shift)
  CCC.N=C(N)C=S   Ea = 3.39 eV; ΔE = 0.91 eV
  CCCCS.N=C=N   Ea = 4.24 eV; ΔE = 0.98 eV